Lowest calculated barriers found (gas phase, no zero-point energy; reactants and products apart; closed-shell steps only; from a machine-learned potential)

# C=C1NC1CCl.C=N[C@H]1S[C@@H]1C
  C[C@H]1S[C@@H]1NCCC1=N[C@H]1CCl   barrier 25 ± 1 kcal/mol; reaction energy -30 ± 1 kcal/mol
  C[C@H]1S/C1=N\C[C@]1(C)N[C@H]1CCl   barrier 35 ± 1 kcal/mol; reaction energy -35 ± 1 kcal/mol
  C[C@H]1S/C1=N/CC[C@H]1N[C@H]1CCl   barrier 38 ± 1 kcal/mol; reaction energy -29 ± 1 kcal/mol
  C[C@@H]1C=NC[C@]2(CS1)N[C@H]2CCl   barrier 42 ± 1 kcal/mol; reaction energy -45 ± 1 kcal/mol
  C=N[C@@H](S)[C@@H](C)N1C(=C)[C@@H]1CCl   barrier 46 ± 1 kcal/mol; reaction energy -15 ± 1 kcal/mol
# O=NC(=O)C1NO1
  O=CNC(=O)N=O   barrier 34 ± 2 kcal/mol; reaction energy -77 ± 2 kcal/mol
# C1=C2CP2CC1.CC1(F)CC1
  CC1(F)CCP2CCC=C1C2   barrier 55 ± 2 kcal/mol; reaction energy -81 ± 1 kcal/mol
# C=NC#CC(CCC)SC
  CCCC=C=C=NCSC   barrier 51 ± 1 kcal/mol; reaction energy +1 ± 1 kcal/mol
  CS[C@H]1C=C=NC[C@@H](C)C1   barrier 98 ± 1 kcal/mol; reaction energy -15 ± 1 kcal/mol
# C1O[C@H]2CN[C@@H]12.C[SiH2]C(N)=O
  C[SiH2]OC[C@@H]1NC[C@@H]1C(N)=O   barrier 57 ± 1 kcal/mol; reaction energy -67 ± 1 kcal/mol
  C[Si@H](OC[C@H]1CCN1)C(N)=O   barrier 58 ± 1 kcal/mol; reaction energy -69 ± 1 kcal/mol
# C/N=C/CON.NC1C=N1
  C=N[C@H](CON)N1C[C@H]1N   barrier 31 ± 1 kcal/mol; reaction energy -25 ± 1 kcal/mol
  CN(CCON)C1N=C1N   barrier 32 ± 1 kcal/mol; reaction energy -26 ± 1 kcal/mol
  CN[C@H](CON)N[C@@H]1C=N1   barrier 53 ± 1 kcal/mol; reaction energy -14 ± 1 kcal/mol
# FN1CCCC1.NCC(N)C=O
  C1CCNC1.NCC(N)C(=O)F   barrier 49 ± 2 kcal/mol; reaction energy -54 ± 1 kcal/mol
  C1CCNC1.F.N=C(C=O)CN   barrier 53 ± 2 kcal/mol; reaction energy -31 ± 1 kcal/mol
# C/C=C\C=C(/F)[SiH2]OC
  C=C/C=C\C(F)[SiH2]OC   barrier 45 ± 1 kcal/mol; reaction energy +8 ± 1 kcal/mol
  CC/C=C\C(F)=[SiH]/OC   barrier 73 ± 1 kcal/mol; reaction energy +32 ± 1 kcal/mol
  CC/C=C/C(F)=[SiH]\OC   barrier 83 ± 1 kcal/mol; reaction energy +29 ± 1 kcal/mol
  C/C=C\C=C(/F)[SiH3].C=O   barrier 83 ± 1 kcal/mol; reaction energy +48 ± 1 kcal/mol
  C.C/C=C\C=C(/F)[SiH]=O   barrier 90 ± 1 kcal/mol; reaction energy +18 ± 1 kcal/mol
# C/C=C(/S)OCOC
  CC=C=S.COCO   barrier 39 ± 1 kcal/mol; reaction energy +15 ± 1 kcal/mol
  CCC(=S)OCOC   barrier 44 ± 1 kcal/mol; reaction energy -16 ± 1 kcal/mol
  COCC(C)C(=O)S   barrier 55 ± 1 kcal/mol; reaction energy -25 ± 1 kcal/mol
  C=CC(=S)OCOC.[H][H]   barrier 70 ± 1 kcal/mol; reaction energy +20 ± 1 kcal/mol
# O=C1[BH2-][OH+]C(Br)C1
  [O+]#C[BH2-]CC(O)Br   barrier 25 ± 1 kcal/mol; reaction energy -15 ± 1 kcal/mol
  O=C1BOC(Br)C1.[H][H]   barrier 29 ± 1 kcal/mol; reaction energy -9 ± 1 kcal/mol
  Br.C=CO[BH2-]C#[O+]   barrier 30 ± 1 kcal/mol; reaction energy -2 ± 1 kcal/mol
  BOC(Br)CC=O   barrier 48 ± 1 kcal/mol; reaction energy -23 ± 1 kcal/mol
  OC1=CC(Br)[OH+][BH2-]1   barrier 63 ± 1 kcal/mol; reaction energy +2 ± 1 kcal/mol
# CC1COCP(C)C1
  C=P1(C)CC(C)CO1   barrier 67 ± 1 kcal/mol; reaction energy +1 ± 1 kcal/mol
  C=C(C)CP(C)CO   barrier 80 ± 1 kcal/mol; reaction energy +10 ± 1 kcal/mol
  CC(C=O)CP(C)C   barrier 85 ± 2 kcal/mol; reaction energy -1 ± 1 kcal/mol
  CCC1CP(C)CO1   barrier 125 ± 2 kcal/mol; reaction energy -1 ± 1 kcal/mol
# FPN1CN1.N=C/C(Cl)=C/O
  NC(/C(Cl)=C/O)N1CN1PF   barrier 39 ± 1 kcal/mol; reaction energy -18 ± 1 kcal/mol
  OC/C(Cl)=C\NP(F)N1CN1   barrier 41 ± 2 kcal/mol; reaction energy -33 ± 1 kcal/mol
  N=C[C@H](Cl)[C@@H](O)P(F)N1CN1   barrier 71 ± 1 kcal/mol; reaction energy -22 ± 1 kcal/mol